Computed reactions and their energies (gas phase, electronic energies; products apart; ±0.6 kcal/mol)

From CC1=C=C(O)SCO1

| product | reaction energy (kcal/mol) | kind |
|---|---|---|
| CC1=CC(=O)SCO1 | -49.1 | [1,3] hydrogen shift |
| C=O.CC#CC(O)=S | +4.5 | retro-[4+2] cycloaddition |
| C=S.CC(=O)C#CO | +22.4 | retro-[4+2] cycloaddition |